Easiest reactions found, calculated (electronic energies, gas phase; relative to separate molecules; closed-shell steps only; from a machine-learned potential)

**COC(=O)SC.FC1CN1S**
1. CO[C@@](O)(SC)SN1C[C@@H]1F; energy change 4.4 ± 0.8 kcal/mol; barrier 35.4 ± 0.8 kcal/mol
2. COC(F)CN(S)C(=O)SC; energy change -36.6 ± 0.8 kcal/mol; barrier 64.7 ± 0.8 kcal/mol

* * *

**C=CC1=CS[C@@H](C)C[C@@H]1C**
1. C=C[C@H](C=S)[C@@H](C)/C=C/C; energy change 28.3 ± 0.7 kcal/mol; barrier 81.5 ± 0.7 kcal/mol
2. C/C=C1\[C@H]2S[C@@]2(C)C[C@@H]1C; energy change -1.0 ± 0.7 kcal/mol; barrier 91.2 ± 0.7 kcal/mol

* * *

**C#CCC(=O)C(C)(C)C**
1. CC(C)(C)c1ccco1; energy change -32.1 ± 0.4 kcal/mol; barrier 57.2 ± 0.4 kcal/mol
2. CC(C)(C)C1C=C=CO1; energy change 39.1 ± 0.4 kcal/mol; barrier 63.3 ± 0.4 kcal/mol
3. C#C/C=C(\O)C(C)(C)C; energy change 0.9 ± 0.4 kcal/mol; barrier 64.5 ± 0.4 kcal/mol
4. C=C1CC(=O)C(C)(C)C1; energy change -33.0 ± 0.4 kcal/mol; barrier 79.5 ± 0.4 kcal/mol